[R]C=C[N+](=O)[O-] with bromide (substitution at carbon): computed barriers for 10 substituents R (electronic energies, gas phase; relative to the pair in contact; products in contact; closed-shell steps only; lowest routes found; from a machine-learned potential)

R = 4-fluorophenyl: O=[N+]([O-])/C=C/c1ccc(F)cc1.[Br-] → Fc1ccc(/C=C\Br)cc1.O=N[O-]

| R | barrier (kJ/mol) | reaction energy (kJ/mol) |
|---|---|---|
| trifluoromethoxy | 173 ± 3 | 56 ± 4 |
| dimethylphosphino | 187 ± 3 | 89 ± 3 |
| H | 191 ± 2 | 95 ± 2 |
| aminomethyl | 195 ± 2 | 86 ± 3 |
| propargyl | 198 ± 3 | 101 ± 3 |
| 4-(trifluoromethyl)phenyl | 215 ± 5 | 95 ± 5 |
| 4-fluorophenyl | 216 ± 4 | 98 ± 4 |
| 4-aminophenyl | 219 ± 4 | 102 ± 4 |
| 4-methylphenyl | 219 ± 4 | 100 ± 4 |
| dimethylamino | 268 ± 3 | 145 ± 3 |